Calculated relative energies of isomers, kcal/mol (electronic energies, gas phase; best shapes found)

CC(Cl)CCc1ccncc1 < Cl[C@H]1CC[C@]2(C=CN=CC2)C1 < C[C@]1(Cl)CC[C@H]2C=CN=C[C@@H]21 < Cl[C@H]1CCC2=C[C@H](C1)N=CC2
0.0, 20.4 ± 0.8, 23.0 ± 0.8, 47.0 ± 0.8

---

C=CCC([O-])S(C)=O < C=CCC(OC)S[O-] < C=CCC(O)S(=C)[O-] < C=CC/C(O)=S(/C)[O-]
0.0, 7.6 ± 0.6, 13.7 ± 0.6, 29.8 ± 0.6

---

C[C@H]1S[C@]1(C#N)[SiH](C)C < C/C=C(\C#[N+][S-])[SiH](C)C < CC1SN=C=C1[SiH](C)C
0.0, 23.7 ± 2.1, 67.0 ± 2.1

---

CCC1(N)CNCO1 < CC1(N)CNCOC1 < CCC(=N)CNCO < C/C=C(\N)CNCO < C/C=C(/N)CNCO < CC/C(N)=C\NCO
0.0, 3.5 ± 0.6, 6.4 ± 0.6, 12.3 ± 0.6, 12.6 ± 0.6, 12.7 ± 0.6

---

C=NC(O)(S)C(C)=O < C=N[C@]1(O)S[C@]1(C)O < C=N[C@]1(O)S[C@@]1(C)O < C=N[C@]1(S)O[C@@]1(C)O
0.0, 8.6 ± 0.6, 10.0 ± 0.6, 17.9 ± 0.6

---

C=C([CH-]CO)OC(F)(F)F < C=C(CC[O-])OC(F)(F)F < FC(F)(F)O[C-]1CCOC1
0.0, 1.0 ± 0.7, 8.0 ± 0.7